Computed reactions, easiest found (gas phase, no zero-point energy; reactants and products apart; from a machine-learned potential)

Reactions of NC(=O)C1(N)CC1

| product | barrier (kJ/mol) | reaction energy (kJ/mol) | kind |
|---|---|---|---|
| N=C(O)C1(N)CC1 | 199 ± 2 | 58 ± 2 | [1,3] hydrogen shift |
| NC1=C(N)OCC1 | 242 ± 9 | 56 ± 2 | [1,3] shift of a group |
| C=CC(N)C(N)=O | 259 ± 2 | -5 ± 2 |  |
| NC(=O)C1([NH3+])[CH-]C1 | 294 ± 2 | 270 ± 2 | [1,3] hydrogen shift |
| N=C=O.NC1CC1 | 446 ± 2 | 92 ± 2 | loss of isocyanic acid |

* * *

Reactions of C=CC(N)(Br)Br.CC(C)(C)NS

| product | barrier (kJ/mol) | reaction energy (kJ/mol) | kind |
|---|---|---|---|
| CC(SNC(C)(C)C)C(N)(Br)Br | 133 ± 4 | -115 ± 4 | addition |